Calculated reactions, lowest barriers found (electronic energies, gas phase; products in contact; closed-shell steps only)

Start: CC[N+](C)(C)Cc1ccncc1
* C.C/C=[N+](\C)Cc1ccncc1, barrier 100.1 ± 1.0 kcal/mol, reaction energy 9.1 ± 0.8 kcal/mol  (loss of methane)
Start: CC[N+](C)(C)C[N+](=O)[O-]
* C=[N+](C)C.CCON=O, barrier 53.6 ± 0.7 kcal/mol, reaction energy -1.1 ± 0.6 kcal/mol
* CC[N+](C)(C)/C=[N+](\[O-])O, barrier 57.8 ± 0.6 kcal/mol, reaction energy 7.9 ± 0.6 kcal/mol  ([1,3] hydrogen shift)
* C=[N+](C)CC.CON=O, barrier 61.6 ± 0.7 kcal/mol, reaction energy -1.5 ± 0.6 kcal/mol
* CC[N+](C)(C)CON=O, barrier 63.7 ± 0.6 kcal/mol, reaction energy -12.6 ± 0.6 kcal/mol  ([1,2] shift of a group)
Start: CC[N+](C)(C)Cc1ccccc1
* C=C1C=CC=CC1.CC=[N+](C)C, barrier 60.6 ± 0.9 kcal/mol, reaction energy 38.6 ± 0.8 kcal/mol
* C.C/C=[N+](\C)Cc1ccccc1, barrier 101.3 ± 1.0 kcal/mol, reaction energy 9.2 ± 0.8 kcal/mol  (loss of methane)
Start: CC[N+](C)(C)COc1ccccc1
* C.C/C=[N+](\C)COc1ccccc1, barrier 101.3 ± 1.1 kcal/mol, reaction energy 11.2 ± 0.9 kcal/mol  (loss of methane)
Start: CC[N+](C)(C)CSC
* C=[S+]C.CCN(C)C, barrier 46.8 ± 0.6 kcal/mol, reaction energy 44.9 ± 0.6 kcal/mol  (dissociation)
* C=[N+](C)C.CCSC, barrier 61.1 ± 0.6 kcal/mol, reaction energy 12.4 ± 0.6 kcal/mol
* CCN(C)C[S+](C)C, barrier 64.7 ± 0.6 kcal/mol, reaction energy 14.4 ± 0.6 kcal/mol  ([1,3] shift of a group)
* C=C.CSC[NH+](C)C, barrier 73.3 ± 0.6 kcal/mol, reaction energy 18.9 ± 0.6 kcal/mol  (loss of ethylene)
* CC.CSC=[N+](C)C, barrier 83.9 ± 0.7 kcal/mol, reaction energy 5.8 ± 0.6 kcal/mol  (loss of ethane)
* C.CC/[N+](C)=C/SC, barrier 92.2 ± 0.6 kcal/mol, reaction energy 0.9 ± 0.6 kcal/mol  (loss of methane)
* CC[N+](C)(C)CCS, barrier 104.4 ± 2.1 kcal/mol, reaction energy 1.3 ± 0.6 kcal/mol
Start: C=CCC[N+](C)(C)CC
* C[C@@H]1C[C@H]1CC[NH+](C)C, barrier 70.2 ± 0.7 kcal/mol, reaction energy -0.1 ± 0.6 kcal/mol
* C=CCC=[N+](C)C.CC, barrier 86.3 ± 0.7 kcal/mol, reaction energy 14.2 ± 0.6 kcal/mol  (loss of ethane)
* C.C=CCC/[N+](C)=C/C, barrier 101.2 ± 0.8 kcal/mol, reaction energy 9.6 ± 0.6 kcal/mol  (loss of methane)
* C.C=CCC/[N+](C)=C\C, barrier 101.7 ± 0.7 kcal/mol, reaction energy 7.8 ± 0.7 kcal/mol  (loss of methane)